Ring closure (ring of 4), calculated barrier and reaction energy (gas phase, electronic energies; closed-shell steps only; from a machine-learned potential, ±0.6 kcal/mol)

(barrier, reaction energy; kcal/mol)
C=C(N)C(Cl)=C=O>>NC1=C(Cl)C(=O)C1  13  -15
C=C=C=CC=C>>C=C=C1C=CC1  39  4
C=N/C(=C\C(C)F)CF>>C[C@@H](F)[C@@H]1CN=C1CF  39  2
C=C(C)C(=C)C(Br)=C=O>>CC1=C(C(Br)=C=O)CC1  41  6
C=C(C)/C(F)=C(\C)CC>>CCC1(C)CC(C)=C1F  44  5
CC/C(O)=C(/Cl)C=O>>CCC1(O)OC=C1Cl  45  27
CP(C)/C=C/[N+](=O)[O-]>>CP(C)C1C=[N+]([O-])O1  45  21
CC(C)(C)/C=C/[N+](=O)[O-]>>CC(C)(C)C1C=[N+]([O-])O1  48  19
O=[N+]([O-])/C=C\CCl>>[O-][N+]1=CC(CCl)O1  49  17
C#C/C=C/[N+](=O)[O-]>>C#CC1C=[N+]([O-])O1  50  25
CB/C=C(\C)C(=O)CC>>CBC1OC(CC)=C1C  55  27
C=C1C(=O)OCC=C1C>>CC1=C2CC1COC2=O  79  57